Calculated start, saddle point and product (electronic energies, gas phase; machine-learned potential, ±0.6 kcal/mol)

C=C(/C=C/CC#N)C(N)=O → C=C(/C=C/CC#N)C(=N)O ([1,3] hydrogen shift)

Reactant (Å):
C -1.57 0.39 1.66
C -0.96 0.00 0.53
C 0.48 0.20 0.37
C 1.22 -0.19 -0.68
C -1.74 -0.69 -0.55
N -3.00 -0.22 -0.74
O -1.30 -1.62 -1.19
C 2.70 0.05 -0.80
C 3.27 0.77 0.33
N 3.71 1.35 1.24
H -2.62 0.22 1.82
H -1.01 0.86 2.46
H 0.96 0.73 1.18
H 0.77 -0.75 -1.49
H -3.27 0.68 -0.38
H -3.52 -0.61 -1.50
H 3.22 -0.91 -0.90
H 2.91 0.61 -1.71

Transition state (Å), 46 kcal/mol above it:
C -1.55 0.53 1.72
C -0.97 0.12 0.58
C 0.47 0.24 0.39
C 1.16 -0.18 -0.67
C -1.83 -0.46 -0.47
N -3.07 -0.17 -0.76
O -1.46 -1.40 -1.28
C 2.65 -0.03 -0.83
C 3.29 0.66 0.29
N 3.77 1.20 1.19
H -2.61 0.42 1.89
H -0.95 0.95 2.52
H 1.00 0.72 1.21
H 0.66 -0.68 -1.49
H -3.59 0.59 -0.35
H -2.70 -1.12 -1.60
H 3.11 -1.02 -0.94
H 2.88 0.51 -1.75

Product (Å), at 13 kcal/mol:
C -1.56 0.38 1.83
C -1.02 0.04 0.65
C 0.41 0.21 0.41
C 1.05 -0.06 -0.73
C -1.91 -0.49 -0.41
N -3.00 0.02 -0.82
O -1.47 -1.64 -0.96
C 2.53 0.16 -0.95
C 3.20 0.79 0.18
N 3.71 1.30 1.09
H -2.62 0.25 2.02
H -0.95 0.78 2.62
H 0.97 0.62 1.25
H 0.52 -0.48 -1.57
H -3.19 0.89 -0.34
H -2.13 -1.89 -1.62
H 3.02 -0.79 -1.16
H 2.68 0.79 -1.83

Changing bonds at start, saddle and product (Å; atoms numbered as listed): N6–H16 1.00, 1.32, 2.24; O7–H16 2.47, 1.32, 0.97


CNCC#CC(C)=S → C=C=CC(C)=S.C=N

Reactant (Å):
C -0.81 -2.65 0.40
N -1.58 -1.93 -0.61
C -1.78 -0.53 -0.27
C -0.54 0.24 -0.07
C 0.53 0.78 0.09
C 1.77 1.45 0.29
C 1.79 2.90 -0.11
S 3.06 0.67 0.90
H -1.38 -2.68 1.32
H -0.66 -3.67 0.06
H 0.16 -2.20 0.61
H -1.10 -1.98 -1.50
H -2.37 -0.47 0.65
H -2.37 -0.06 -1.06
H 2.76 3.33 0.10
H 1.56 2.99 -1.17
H 1.02 3.44 0.44

Transition state (Å), 43 kcal/mol above it:
C -0.98 -2.33 0.44
N -1.64 -1.77 -0.53
C -1.83 -0.06 -0.63
C -0.59 0.56 -0.43
C 0.56 0.07 0.03
C 1.76 0.82 0.35
C 1.69 2.32 0.25
S 3.13 0.05 0.82
H -1.21 -2.05 1.46
H -0.25 -3.10 0.25
H 0.62 -1.02 0.23
H -1.33 -2.08 -1.44
H -2.57 0.15 0.14
H -2.26 0.02 -1.62
H 2.68 2.75 0.27
H 1.15 2.61 -0.65
H 1.12 2.69 1.10

Product (Å), at 12 kcal/mol:
C -0.89 -3.26 0.63
N -1.64 -2.84 -0.31
C -1.81 1.03 -0.63
C -0.62 0.61 -0.30
C 0.57 0.15 0.02
C 1.73 1.02 0.23
C 1.52 2.50 0.10
S 3.18 0.37 0.59
H -1.13 -2.99 1.65
H -0.00 -3.88 0.48
H 0.72 -0.91 0.14
H -1.29 -3.18 -1.21
H -2.55 1.27 0.12
H -2.09 1.14 -1.67
H 2.46 3.03 0.22
H 1.08 2.73 -0.87
H 0.81 2.84 0.86

Bond lengths, start to saddle to product (Å; atoms in order): C1–H11 1.09, 2.09, 2.89; N2–C3 1.46, 1.72, 3.89; C5–H11 3.04, 1.11, 1.08